[4+2] cycloaddition: 6 computed examples (electronic energies, gas phase; relative to separate molecules; ±0.8 kcal/mol)

barrier, reaction energy in kcal/mol
CS/C=C/C#N.c1ccoc1 → CS[C@@H]1C=C=N[C@H]2OC=C[C@H]21: 50.2, 29.8
N#C/C=C\C(N)=O.c1ccoc1 → N#C[C@@H]1[C@H](C(N)=O)[C@H]2C=C[C@@H]1O2: 17.0, -12.9
C=CC(=C)OC.N#C/C=C\c1ccncc1 → C=C(OC)[C@@H]1C[C@H]2C=N[C@@H]1C=C2/C=C\C#N: 26.6, -6.9
C=P.N#C/C=C/OC(F)(F)F → FC(F)(F)OC1C=C=NCP1: 23.4, 7.1
C=CC=C.N#C/C=C\CC#N → C=C[C@@H]1CN=C=C[C@H]1CC#N: 41.2, 17.5
C=P.CC/C=C\C#N → CCC1C=C=NCP1: 21.5, 7.4